Calculated relative energies of isomers, kJ/mol (electronic energies, gas phase; best shapes found)

NCC(=S)C(=O)CC(S)S < O=C(CC(S)S)C1(S)CN1 < N/C=C1/SC1(O)CC(S)S < NCC(=S)C(=[OH+])CC([S-])S
0, 50 ± 3, 56 ± 3, 118 ± 9

C=CC(/C(BC)=C\N)C(C)C < CB[C@@]1(C=N)[C@H](C(C)C)[C@@H]1C < CB[C@@]1(C=N)CC[C@@H]1C(C)C
0, 33 ± 3, 43 ± 3

CC(CO)S/N=C/O < CC1COCN(O)S1 < CC1CON(CO)S1 < CC(C[O-])/[S+]=N/CO
0, 145 ± 2, 167 ± 2, 316 ± 9

CN1[C][C@@H]2C[C@@]23CSSN=C13 < C#CN(C)C1=NSSCC1=C < C#CN(C)C(N=S)C(=C)C=S
0, 25 ± 3, 223 ± 9

N#CCNC(=O)O < O=C=NC/C=N\O < O=C1NC/C1=N\O < O/N=C1\CN=C1O < NCC(=C=O)N=O
0, 220 ± 2, 266 ± 2, 325 ± 2, 349 ± 2

C[C@@H]1C[C@@H]2NN(C)C(=N)[C@]12N < CC1CC=NN(C)C(N)=C1N < CC1CC=N[NH+](C)C([NH-])=C1N
0, 10 ± 3, 190 ± 3

CN[C@@](C)(C(C)=S)[C@@](C)(Cl)Br < C=C(S)[C@](C)(NC)[C@@](C)(Cl)Br < C[C@H]1SN(C)[C@]1(C)[C@@](C)(Cl)Br
0, 22 ± 3, 26 ± 3

O=C1OCCC1F < C=C(F)C(=O)OC < COC1=C(F)CO1 < C=[O+][C-](O)C(=C)F
0, 59 ± 2, 269 ± 2, 340 ± 2

CCC(Br)N=C=O < CC(CBr)OC#N < CCC(Br)OC#N
0, 100 ± 2, 111 ± 2

CO/C=C\C(C)=O < CO[C@@H]1[C@H]2O[C@@]12C < CO[C@@H]1[C]O[C@H]1C
0, 256 ± 1, 293 ± 1